Calculated reactions (gas phase, no zero-point energy; ±0.8 kcal/mol)

C/[CH:6]=[C:5](/Br)[BH2-:4][N:2]1C=[N+:3]=NC1=[CH2:1] → C[C@@H:6]1[CH2:1]c2n[n:3](c[n:2]2)[BH:4][C@H:5]1Br (rearrangement): broken N2–B4, B4–H7; formed C1–C6, N3–B4, C5–H7; barrier 46.7 kcal/mol, reaction energy -12.7 kcal/mol